Calculated reactions, lowest barriers found (gas phase, electronic energies; reactants and products apart; closed-shell steps only)

reaction, barrier, reaction energy (kcal/mol)
CC1=C(CS)CCC(C)(F)C1 -> C=C1CCC(CS)=C(C)C1.F | 60 ± 1 | 19 ± 1
CC1=C(CS)CCC(C)(F)C1 -> CC1=CCC(CS)=C(C)C1.F | 61 ± 1 | 15 ± 1
CC1=C(CS)CCC(C)(F)C1 -> C=C(C)C(=C)CS.C=C(C)F | 77 ± 1 | 48 ± 1
O=C(/C=C\F)OCCO -> OC1(/C=C\F)OCCO1 | 46 ± 1 | 9 ± 1
O=C(/C=C\F)OCCO -> C=CO.O=C(O)/C=C\F | 56 ± 1 | 12 ± 1
O=C(/C=C\F)OCCO -> O=C1CC(F)OCCO1 | 59 ± 1 | -14 ± 1
O=C(/C=C\F)OCCO -> O=C=CCF.O=CCO | 64 ± 1 | 26 ± 1
O=C(/C=C\F)OCCO -> OCCOC(O)=C=CF | 73 ± 1 | 42 ± 1
O=C(/C=C\F)OCCO -> C=O.COC(=O)/C=C\F | 98 ± 1 | 21 ± 1
CCB1C(=C=N)C1(C)CC -> C/C=C(/C)C(BCC)=C=N | 26 ± 1 | -17 ± 1
CCB1C(=C=N)C1(C)CC -> C=C(CC)C(BCC)=C=N | 28 ± 1 | -16 ± 1
CCB1C(=C=N)C1(C)CC -> C=C.CCB1C(C)=C1C=N | 54 ± 1 | 10 ± 1
CCB1C(=C=N)C1(C)CC -> CC.CCB1C(C)=C1C#N | 75 ± 1 | -15 ± 1
C[C@@H]1CC=C(CS)[C@]1(C)CCl -> C[C@@H]1CC/C(=C\S)[C@]1(C)CCl | 57 ± 1 | 0 ± 1
C[C@@H]1CC=C(CS)[C@]1(C)CCl -> C[C@@H]1C[C@H]2SC[C@@H]2[C@]1(C)CCl | 60 ± 2 | 18 ± 1
C[C@@H]1CC=C(CS)[C@]1(C)CCl -> C=S.C[C@@H]1CC=C[C@]1(C)CCl | 83 ± 1 | 29 ± 1
C/N=C(/N)O.NC1=CPCC1 -> CN(C(N)=O)C1(N)CCPC1 | 16 ± 1 | -28 ± 1
C/N=C(/N)O.NC1=CPCC1 -> CN[C@@](N)(O)[C@H]1PCCC1=N | 26 ± 1 | -10 ± 1
C/N=C(/N)O.NC1=CPCC1 -> C=N[C@@](N)(O)[C@@]1(N)CCPC1 | 45 ± 1 | -8 ± 1
C/N=C(/N)O.NC1=CPCC1 -> CN(C(N)O)P1C=C(N)CC1 | 60 ± 1 | -16 ± 1
O[C@@H]1C[C@@](Cl)(Br)O1 -> O=C(Cl)CC(O)Br | 31 ± 1 | -24 ± 1
O[C@@H]1C[C@@](Cl)(Br)O1 -> C=CO.O=C(Cl)Br | 33 ± 1 | 5 ± 1
O[C@@H]1C[C@@](Cl)(Br)O1 -> Cl.OC1C=C(Br)O1 | 49 ± 1 | 26 ± 1
O[C@@H]1C[C@@](Cl)(Br)O1 -> C=C(Cl)Br.O=CO | 57 ± 1 | -2 ± 1
CC(O)(F)S.ONC/N=C\F -> CC(O)(F)S/C=N\CNO.F | 37 ± 1 | -6 ± 1
CC(O)(F)S.ONC/N=C\F -> CC(F)(S)O/C=N\CNO.F | 37 ± 1 | -2 ± 1
O=CC12CCNOC1=N2 -> C=C(C=O)N=C=O.C=N | 20 ± 1 | -61 ± 1
O=CC12CCNOC1=N2 -> N=CCC1(C=O)NC1=O | 29 ± 1 | -51 ± 1
O=CC12CCNOC1=N2 -> N#CC1(C=O)CCNO1 | 31 ± 2 | -40 ± 1
O=CC12CCNOC1=N2 -> N=C1ONCCC1=C=O | 33 ± 2 | -39 ± 1
C=C(Cl)C(C)C.CSNNS -> CSN(NS)C(C)(Cl)C(C)C | 54 ± 1 | -22 ± 1
CC1=C(C)C1O.NC/C=N\F -> C=C1[C@@H](O)[C@]1(C)[C@H](CN)NF | 35 ± 1 | -18 ± 1
CC1=C(C)C1O.NC/C=N\F -> C=C1[C@@H](O)[C@]1(C)[C@@H](CN)NF | 41 ± 1 | -17 ± 1
CC1=C(C)C1O.NC/C=N\F -> CC1=C(O)C1(C)N(F)CCN | 42 ± 1 | -10 ± 1
CC1=C(C)C1O.NC/C=N\F -> C[C@@H]1[C@@H](O)[C@@]1(C)NC/C=N\F | 74 ± 1 | -35 ± 1
CN(C)C(=N)C(C)(C)O -> C=C(C)C(=N)N(C)C.O | 69 ± 1 | 11 ± 1
CN(C)C(=N)C(C)(C)O -> C/N=C(/NC)C(C)(C)O | 74 ± 1 | 0 ± 1
CN(C)C(=N)C(C)(C)O -> CN(C)C(C)(C)C(=N)O | 118 ± 1 | -5 ± 1
CC(F)(F)SC=O -> CC(F)=S.O=CF | 51 ± 1 | 11 ± 1
CC(F)(F)SC=O -> CC(F)(F)S.[C-]#[O+] | 52 ± 1 | 2 ± 1
CC(F)(F)SC=O -> C=C(F)F.OC=S | 53 ± 1 | 28 ± 1
CC(F)(F)SC=O -> CC(F)(F)OC=S | 57 ± 1 | 1 ± 1
CC(F)(F)SC=O -> C=C(F)SC=O.F | 69 ± 1 | 22 ± 1
CC(F)(F)SC=O -> C=C(F)F.O=CS | 69 ± 1 | 27 ± 1
CC(F)(F)SC=O -> CC(F)F.O=C=S | 80 ± 2 | -17 ± 1